Calculated reactions, lowest barriers found (gas phase, electronic energies; products apart; from a machine-learned potential, ±0.6 kcal/mol)

From COC(N)(F)C#CN
→ COC(N)=C=C(N)F: Ea = 31.1 kcal/mol, ΔE -2.4 kcal/mol
→ C=O.NC=C=C(N)F: Ea = 49.6 kcal/mol, ΔE 17.0 kcal/mol
→ CO.N=C=C=C(N)F: Ea = 58.0 kcal/mol, ΔE 18.7 kcal/mol
→ NC1=CC(N)(F)OC1: Ea = 58.4 kcal/mol, ΔE -41.7 kcal/mol